[R]COC(=N)CCN: calculated barriers against R (gas phase, no zero-point energy; products apart; closed-shell steps only; lowest routes found; from a machine-learned potential, ±0.7 kcal/mol)

R = methoxymethyl: COCCOC(=N)CCN → COCCO.N#CCCN

R,barrier / kcal/mol,reaction energy / kcal/mol
trifluoromethoxy,62.3,+7.8
H,63.0,+12.1
propynyl,64.4,+9.7
carboxy,64.8,+7.7
methoxymethyl,69.6,+8.4